Isomers, calculated energies in kJ/mol (electronic energies, gas phase; best shapes found; ±3 kJ/mol)

C/C(O)=N\C(C)O  0
C/C=N/C(C)(O)O  12
C=CNC(C)(O)O  32

---

CC(C)C1=CCSC1  0
C/C=C(\C=S)C(C)C  58
C=CC1(C(C)C)CS1  67
C=CC(CS)=C(C)C  72

---

OC(O)C1CCNSC1  0
N=CCC(CS)C(O)O  7
OC(O)CC1CCNS1  16
C=CC(CSN)C(O)O  61
OC(O)C1CC[NH+]([S-])C1  63

---

CC#C/C(O)=C(Cl)/C=C/C  0
CC#CC(=O)[C@]1(Cl)C[C@H]1C  7
C=C(C)/C(Cl)=C(\O)C#CC  12
C=C=C=C(O)[C@]1(Cl)C[C@H]1C  90